Isomers by computed energy, kcal/mol (gas phase, electronic energies; best shapes found; from a machine-learned potential, ±0.6 kcal/mol)

CCC(=O)C(C)=C(N)N < CC/C(=C\C(=N)N)OC < CCC(=C=C(N)N)OC < CCC(=C=C([NH-])[NH3+])OC
0.0, 26.1, 46.7, 85.8

C=C(C)/C(OC)=C(\C)P < C=C(P)C(OC)=C(C)C < COC1=C(C)CC1(C)P
0.0, 1.4, 3.0

CSCSC(C)=O < CC(=O)CSCS < CSCOC(C)=S < C=C(O)SCSC
0.0, 7.2, 12.4, 19.9

CCC(=O)SCOC(C)=O < C/C=C(\O)SCOC(C)=O < C=C(O)OCSC(=O)CC
0.0, 19.3, 25.5